Loss of acetic acid, calculated (gas phase, no zero-point energy; closed-shell steps only; ±0.6 kcal/mol)

(barrier; kcal/mol)
CC(=O)OC[SiH2]S | C=[SiH]S.CC(=O)O | 78.3
C[C@H](O)O[C@@H]1CC=N1 | C1=NCC1.CC(=O)O | 44.3
CC(=O)OC[SiH2]P(C)C | C=[SiH]P(C)C.CC(=O)O | 62.0
CC(=O)OC[SiH2]C(C)=O | C=[SiH]C(C)=O.CC(=O)O | 61.7
CC(=O)OC[SiH2]C1CO1 | C=[SiH]C1CO1.CC(=O)O | 79.8
CC(=O)OC[SiH2]c1ccncc1 | C=[SiH]c1ccncc1.CC(=O)O | 66.8